Computed reactions, easiest found (gas phase, electronic energies; products apart; closed-shell steps only; from a machine-learned potential)

# CC1CON=C2[NH2+][BH2-]CN21
1. CC1CON=C2N[BH2-]C[NH+]21; Ea = 235 ± 3 kJ/mol   ΔE 70 ± 3 kJ/mol  (hydrogen shift)


# C#CC(F)C(=C)SN
1. [CH-]=C1[NH2+]SC(=C)C1F; Ea = 171 ± 2 kJ/mol   ΔE 154 ± 2 kJ/mol  (ring closure (ring of 5))
2. C#CSN.C=C=CF; Ea = 302 ± 2 kJ/mol   ΔE 173 ± 2 kJ/mol
3. C#CC(F)C(C)=S=N; Ea = 325 ± 2 kJ/mol   ΔE 69 ± 2 kJ/mol  ([1,4] hydrogen shift)


# C=CSC1=NNC1C
1. C=CS/C(=C\C)N=N; Ea = 131 ± 2 kJ/mol   ΔE -12 ± 2 kJ/mol  (ring opening)
2. C=CS/C(=C/C)N=N; Ea = 152 ± 2 kJ/mol   ΔE -8 ± 2 kJ/mol  (ring opening)
3. CC1=C2SC(C)N2N1; Ea = 291 ± 2 kJ/mol   ΔE 148 ± 2 kJ/mol


# CC1=COCON1[SiH3]
1. C/C(C=O)=N\[SiH3].C=O; Ea = 76 ± 3 kJ/mol   ΔE -75 ± 2 kJ/mol  (retro-[4+2] cycloaddition)
2. CC1=COC(O)N1[SiH3]; Ea = 240 ± 2 kJ/mol   ΔE -193 ± 2 kJ/mol


# CCC1(CCl)COCO1
1. CCC1(Cl)COCOC1; Ea = 231 ± 3 kJ/mol   ΔE -8 ± 3 kJ/mol
2. CCC1(Cl)CCOCO1; Ea = 277 ± 3 kJ/mol   ΔE -30 ± 3 kJ/mol
3. CC/C(=C\Cl)COCO; Ea = 289 ± 3 kJ/mol   ΔE 44 ± 3 kJ/mol
4. C/C=C(/CCl)COCO; Ea = 310 ± 3 kJ/mol   ΔE 46 ± 3 kJ/mol
5. CC/C(=C\OCO)CCl; Ea = 338 ± 3 kJ/mol   ΔE 46 ± 3 kJ/mol
6. CCC(CCl)COC=O; Ea = 358 ± 9 kJ/mol   ΔE -59 ± 3 kJ/mol
7. C/C=C1\COCO1.CCl; Ea = 444 ± 3 kJ/mol   ΔE 106 ± 3 kJ/mol  (loss of chloromethane)
8. CCC(C)(CCl)OC=O; Ea = 498 ± 9 kJ/mol   ΔE -68 ± 3 kJ/mol


# SCN1CCO1
1. C=NCS.C=O; Ea = 150 ± 9 kJ/mol   ΔE -86 ± 2 kJ/mol  (retro-[2+2] cycloaddition)
2. SN1CCOC1; Ea = 197 ± 2 kJ/mol   ΔE -161 ± 2 kJ/mol


# C#C[C@@H](OC)[C@@H]1ON[C@H]1N
1. C#C[C@@H](OC)[C@H]1C=NO1.N; Ea = 246 ± 3 kJ/mol   ΔE 47 ± 3 kJ/mol  (loss of ammonia)
2. C=C=COC.NC1=CON1; Ea = 271 ± 3 kJ/mol   ΔE 118 ± 3 kJ/mol
3. C#C/C(=C\C(N)NO)OC; Ea = 276 ± 3 kJ/mol   ΔE -53 ± 3 kJ/mol
4. C#CC(OC)C1=CNO1.N; Ea = 336 ± 3 kJ/mol   ΔE 105 ± 3 kJ/mol  (loss of ammonia)
5. CO[C@@H]1C=CN[C@@H]2NO[C@H]21; Ea = 368 ± 9 kJ/mol   ΔE -77 ± 3 kJ/mol


# C=CC(C)/C(S)=C(\C)OC
1. CO[C@@]1(C)C(=S)[C@H](C)[C@H]1C; Ea = 165 ± 3 kJ/mol   ΔE -23 ± 3 kJ/mol
2. C=CC(C)/C(SC)=C(\C)O; Ea = 222 ± 9 kJ/mol   ΔE -59 ± 3 kJ/mol
3. C=C[C@@H](C)C(=S)[C@@H](C)OC; Ea = 316 ± 3 kJ/mol   ΔE -8 ± 3 kJ/mol